Lowest calculated barriers found (electronic energies, gas phase; reactants and products apart; closed-shell steps only; machine-learned potential)

Start: CC/C=C/N=C(C)C

| product | barrier (eV) | reaction energy (eV) | kind |
|---|---|---|---|
| CCC1C=NC1(C)C | 1.86 ± 0.02 | 0.31 ± 0.02 | ring closure (ring of 4) |
| C=C(C)/N=C\CCC | 1.93 ± 0.02 | 0.18 ± 0.02 | [1,5] hydrogen shift |
| C=C(C)N/C=C/CC | 2.81 ± 0.02 | 0.18 ± 0.02 | [1,3] hydrogen shift |
| CC/C=C/N1CC1C | 3.32 ± 0.09 | 1.01 ± 0.02 |  |
| CC(C)/N=C/C1CC1 | 4.23 ± 0.02 | 0.39 ± 0.02 |  |

Start: NC1=CN=CC12C=C2C1NN1

| product | barrier (eV) | reaction energy (eV) | kind |
|---|---|---|---|
| N=[NH+][CH-]C1=CC12C=NC=C2N | 1.77 ± 0.03 | -0.16 ± 0.03 | ring opening |
| NC1=C(C=C=C2NN2)C=NC1 | 2.35 ± 0.03 | -0.63 ± 0.03 |  |

Start: CC1(CN)NCN1

| product | barrier (eV) | reaction energy (eV) | kind |
|---|---|---|---|
| C=N.CC(=N)CN | 2.08 ± 0.02 | 0.30 ± 0.02 | retro-[2+2] cycloaddition |
| CC1=NCN1.CN | 4.31 ± 0.02 | 0.71 ± 0.02 | loss of methylamine |
| CCC1(N)NCN1 | 4.71 ± 0.02 | -0.18 ± 0.02 |  |

Start: C=C/C(=C(\F)CC)C(C)C

| product | barrier (eV) | reaction energy (eV) | kind |
|---|---|---|---|
| CCC1(F)CC=C1C(C)C | 2.15 ± 0.03 | 0.11 ± 0.03 | ring closure (ring of 4) |
| C.C=CC(=C/C)/C(F)=C/C | 3.68 ± 0.03 | 0.74 ± 0.03 | loss of methane |

Start: C=C[C@@H](Br)C(=C)[C@@H](C)O

| product | barrier (eV) | reaction energy (eV) | kind |
|---|---|---|---|
| C=C1[C@@H](C)O[C@@H](C)[C@H]1Br | 2.52 ± 0.03 | -0.62 ± 0.03 |  |
| C/C(O)=C1/CCCC1Br | 2.74 ± 0.09 | -1.16 ± 0.03 |  |
| C=C1[C@H](Br)CCO[C@@H]1C | 3.01 ± 0.03 | -0.59 ± 0.03 |  |
| C=C(C(C)O)C1(Br)CC1 | 3.23 ± 0.03 | 0.28 ± 0.03 |  |
| C=CC(Br)C=C.CC=O | 3.85 ± 0.03 | 0.63 ± 0.03 | loss of acetaldehyde |

Start: BrC1=NC=NC1.CC(=S)/C=N\Cl

| product | barrier (eV) | reaction energy (eV) | kind |
|---|---|---|---|
| CC(=S)C(NCl)n1cncc1Br | 0.86 ± 0.04 | -1.16 ± 0.04 | addition |
| BrC1=NC=NC1.CC(=S)C#N.Cl | 1.19 ± 0.04 | -0.96 ± 0.04 | loss of hydrogen chloride |
| C=C(/C=N\Cl)SN1C=NCC1Br | 1.27 ± 0.04 | -0.40 ± 0.04 | addition |
| CC(=S)[C@@H]1N(Cl)N2C=N[C@@]1(Br)C2 | 1.46 ± 0.04 | 0.77 ± 0.04 | [4+2] cycloaddition |

Start: CON(CN=O)CC1CN1

| product | barrier (eV) | reaction energy (eV) | kind |
|---|---|---|---|
| C=NO.CO/N=C/C1CN1 | 2.18 ± 0.03 | -0.33 ± 0.03 |  |
| CO.O=N/C=N/CC1CN1 | 2.42 ± 0.03 | -0.84 ± 0.03 | loss of methanol |
| CON(/C=N/O)CC1CN1 | 2.69 ± 0.03 | -0.78 ± 0.03 | [1,3] hydrogen shift |
| C/N=C/CN(CN=O)OC | 3.14 ± 0.03 | -0.41 ± 0.03 |  |
| C=NCCN(CN=O)OC | 3.33 ± 0.03 | -0.38 ± 0.03 |  |
| CO[NH+](CN=O)C[C-]1CN1 | 3.55 ± 0.03 | 3.37 ± 0.03 | [1,3] hydrogen shift |

Start: C=C1C=CC1(O)OCC

| product | barrier (eV) | reaction energy (eV) | kind |
|---|---|---|---|
| C=C1C=CC1=O.CCO | 1.84 ± 0.02 | 0.25 ± 0.02 | loss of ethanol |
| C=CC(=C)C(=O)OCC | 2.14 ± 0.02 | -1.59 ± 0.02 |  |
| CCO[C@@]12O[C@@H]1C=C2C | 2.65 ± 0.02 | 1.18 ± 0.02 |  |
| C=C1C[C@@H]2O[C@]12OCC | 3.52 ± 0.02 | 0.67 ± 0.02 |  |
| CCOC1=CC=C1CO | 3.69 ± 0.02 | 1.58 ± 0.02 | [1,5] shift of a group |